Computed activation energies (gas phase, electronic energies; relative to separate molecules; machine-learned potential, ±0.4 kcal/mol)

reactant: CC(=O)CCC=C=O.O=CO
product: CC(=O)CC/C=C(\O)OC=O
barrier: 10.6 kcal/mol

reactant: CC(=O)CCC=C=O.O=CO
product: CC(O)(CCC=C=O)OC=O
barrier: 13.1 kcal/mol

reactant: CC(=O)CCC=C=O.O=CO
product: CC(=O)CCC(O)C=O.[C-]#[O+]
barrier: 65.0 kcal/mol

---

reactant: CC(=O)OC(C)=C=O.O=CO
product: CC(=O)OC(C)C(=O)OC=O
barrier: 10.3 kcal/mol

reactant: CC(=O)OC(C)=C=O.O=CO
product: CC(=C=O)OC(C)(O)OC=O
barrier: 14.3 kcal/mol

reactant: CC(=O)OC(C)=C=O.O=CO
product: C=C(OC(C)=O)C(=O)C(O)O
barrier: 46.4 kcal/mol

reactant: CC(=O)OC(C)=C=O.O=CO
product: CC(=O)OC(O)C(=O)C(C)=O
barrier: 50.3 kcal/mol